Calculated reaction energies (electronic energies, gas phase; relative to separate molecules; from a machine-learned potential, ±0.8 kcal/mol)

reactant: CCCCC=O.Cc1nnc[nH]1
product: CCC/C=C\OC1NN=C(C)N1
reaction energy: 12.4 kcal/mol

reactant: CCCCC=O.Cc1nnc[nH]1
product: CCCCC(O)n1ncnc1C
reaction energy: -21.6 kcal/mol

reactant: CCCCC=O.Cc1nnc[nH]1
product: CCC[C@H](C=O)[C@@H]1N=N[C@@H](C)N1
reaction energy: 10.2 kcal/mol